Addition, calculated barrier (electronic energies, gas phase; relative to separate molecules; closed-shell steps only)

(barrier; kJ/mol)
CNOC#CO.NNC(=O)S>>CNO[C]C(O)SC(=O)NN  74 ± 3
C=C=C(N)N=C.CCC1OC1=O>>C=C/C(N)=N\CCCC1OC1=O  165 ± 9
CNOC#CO.NNC(=O)S>>CNOC(=C=O)OC(S)NN  174 ± 4
C=C(Cl)C(=O)F.CCSC(N)=O>>CCSC(=N)OC(C)(Cl)C(=O)F  195 ± 4
O=C(Br)/C=C\S.O=C1CC=CC1>>O=C1C=C[C@H](O[C@@H](Br)/C=C\S)C1  196 ± 4
C=C(C)C(N)N.NC/N=C/CS>>C=C(C)[C@H](N)N[C@@H](CS)NCN  199 ± 4